Calculated start, saddle point and product (electronic energies, gas phase; ±3 kJ/mol)

CCCS[C@@](C)(Br)[C@H]([SiH3])N=S → CCCSC(C)(Br)/C=N\S[SiH3] ([1,3] shift of a group)

25
reactant, positions in Å
C -1.50 -1.00 -3.39
C -1.18 0.39 -2.84
C -0.86 0.41 -1.35
S 0.73 -0.45 -1.10
C 0.89 -0.54 0.71
C -0.30 -1.21 1.37
Br 2.43 -1.75 0.92
C 1.34 0.80 1.36
Si 2.03 0.67 3.15
N 0.25 1.77 1.20
S -0.78 1.92 2.38
H -0.64 -1.66 -3.31
H -2.32 -1.45 -2.83
H -1.79 -0.95 -4.43
H -0.35 0.83 -3.40
H -2.04 1.05 -2.99
H -0.77 1.42 -0.98
H -1.64 -0.11 -0.80
H -1.20 -0.61 1.24
H -0.46 -2.19 0.92
H -0.13 -1.34 2.44
H 2.15 1.16 0.73
H 1.35 -0.35 3.97
H 3.46 0.37 3.06
H 1.86 2.00 3.76

25
transition state, 109 kJ/mol above the reactant
C -1.64 -0.94 -3.33
C -1.22 0.42 -2.78
C -0.79 0.38 -1.32
S 0.78 -0.50 -1.20
C 1.09 -0.53 0.60
C 0.04 -1.32 1.34
Br 2.78 -1.52 0.68
C 1.41 0.92 1.09
Si 1.43 0.72 3.29
N 0.38 1.84 1.04
S -0.56 1.67 2.34
H -0.82 -1.65 -3.30
H -2.46 -1.35 -2.75
H -1.97 -0.85 -4.36
H -0.41 0.84 -3.38
H -2.05 1.12 -2.86
H -0.65 1.39 -0.92
H -1.55 -0.13 -0.72
H -0.93 -0.81 1.32
H -0.07 -2.29 0.86
H 0.31 -1.49 2.38
H 2.29 1.25 0.53
H 0.67 0.19 4.45
H 2.54 -0.26 3.21
H 1.94 2.07 3.57

25
product, -142 kJ/mol relative to the reactant
C -1.81 0.18 -3.29
C -1.16 1.06 -2.23
C -0.59 0.27 -1.06
S 0.77 -0.80 -1.64
C 1.39 -1.41 -0.05
C 0.41 -2.33 0.66
Br 2.96 -2.49 -0.54
C 1.95 -0.23 0.70
Si 0.32 1.75 3.85
N 1.53 0.43 1.72
S 0.11 0.03 2.60
H -1.08 -0.47 -3.77
H -2.58 -0.46 -2.85
H -2.27 0.79 -4.06
H -0.38 1.67 -2.67
H -1.91 1.74 -1.82
H -0.19 0.95 -0.30
H -1.36 -0.34 -0.60
H -0.54 -1.82 0.83
H 0.24 -3.20 0.04
H 0.81 -2.65 1.63
H 2.85 0.18 0.24
H -0.84 1.71 4.76
H 1.58 1.67 4.62
H 0.30 2.97 3.03

Bond lengths, start to saddle to product (Å; atoms in order): C8–Si9 1.92, 2.21, 4.06; Si9–S11 3.16, 2.40, 2.14


CONC1C[BH2-][N+]1(C)C → CO.C[N+]1(C)[BH2-]CC1=N (loss of methanol)

24
reactant, positions in Å
B 1.35 -0.39 1.78
C -0.16 0.17 2.08
C -0.23 0.52 0.61
N -1.51 0.42 -0.02
O -1.34 0.50 -1.44
C -2.08 1.61 -1.92
N 0.86 -0.47 0.19
C 0.33 -1.79 -0.15
C 1.77 0.01 -0.86
H 2.20 0.47 1.82
H 1.70 -1.47 2.16
H -0.31 1.02 2.74
H -0.89 -0.60 2.33
H 0.19 1.51 0.40
H -1.91 -0.50 0.14
H -3.13 1.52 -1.67
H -1.95 1.62 -3.00
H -1.69 2.54 -1.50
H -0.31 -2.14 0.65
H -0.22 -1.75 -1.09
H 1.17 -2.48 -0.24
H 2.14 0.99 -0.58
H 2.62 -0.67 -0.91
H 1.26 0.05 -1.82

24
transition state, 261 kJ/mol above the reactant
B 1.30 -0.54 1.70
C -0.13 0.09 2.19
C -0.53 0.11 0.71
N -1.81 -0.01 0.27
O -1.06 1.71 -1.03
C -1.15 2.73 -1.96
N 0.56 -0.84 0.23
C 0.07 -2.22 0.13
C 1.26 -0.44 -0.99
H 2.15 0.28 1.49
H 1.68 -1.58 2.17
H -0.13 1.07 2.65
H -0.80 -0.56 2.76
H -0.28 1.15 0.23
H -1.85 -0.53 -0.61
H -2.08 2.57 -2.52
H -0.33 2.70 -2.68
H -1.21 3.72 -1.49
H -0.47 -2.47 1.03
H -0.58 -2.34 -0.74
H 0.93 -2.88 0.02
H 1.66 0.56 -0.86
H 2.08 -1.13 -1.16
H 0.58 -0.46 -1.85

24
product, -104 kJ/mol relative to the reactant
B 1.06 -0.73 1.79
C -0.44 -0.26 2.27
C -0.80 -0.32 0.83
N -1.56 0.36 0.09
O -0.15 2.29 -1.53
C -0.31 3.56 -2.14
N 0.29 -1.25 0.38
C -0.14 -2.65 0.47
C 0.87 -0.94 -0.93
H 1.78 0.17 1.46
H 1.59 -1.67 2.32
H -0.64 0.71 2.71
H -0.96 -1.03 2.85
H -0.71 2.24 -0.75
H -1.41 0.15 -0.90
H -1.34 3.74 -2.43
H 0.31 3.56 -3.03
H 0.02 4.37 -1.49
H -0.56 -2.84 1.45
H -0.87 -2.87 -0.31
H 0.74 -3.28 0.34
H 1.11 0.12 -0.97
H 1.78 -1.53 -1.03
H 0.19 -1.20 -1.73

Bond lengths, start to saddle to product (Å; atoms in order): C3–H14 1.09, 1.18, 3.02; N4–O5 1.43, 2.28, 2.89; O5–H14 2.60, 1.58, 0.96


CBNOC(O)(Cl)Cl → CBNOC(=O)Cl.Cl (loss of hydrogen chloride)

14
reactant, positions in Å
C 1.51 1.99 0.77
B 1.02 0.85 -0.19
N 0.28 -0.20 0.36
O -0.15 -1.29 -0.40
C -1.51 -1.31 -0.63
O -1.79 -2.40 -1.36
Cl -2.37 -1.36 0.97
Cl -2.09 0.10 -1.51
H 1.15 1.90 1.79
H 2.60 2.01 0.79
H 1.20 2.96 0.38
H 1.24 0.80 -1.35
H 0.01 -0.33 1.33
H -1.36 -3.16 -0.93

14
transition state, 107 kJ/mol above the reactant
C 1.50 1.99 0.77
B 1.14 0.85 -0.23
N 0.23 -0.11 0.18
O -0.09 -1.22 -0.65
C -1.33 -1.26 -1.03
O -1.83 -2.40 -1.32
Cl -2.01 -1.96 1.37
Cl -2.14 0.14 -1.46
H 1.04 1.88 1.76
H 2.58 2.05 0.91
H 1.19 2.96 0.37
H 1.57 0.76 -1.34
H -0.26 -0.30 1.05
H -1.88 -2.81 -0.36

14
product, -31 kJ/mol relative to the reactant
C 1.46 2.09 0.56
B 1.09 0.86 -0.34
N 0.22 -0.10 0.17
O -0.11 -1.26 -0.53
C -1.27 -1.27 -1.23
O -1.70 -2.29 -1.66
Cl -2.07 -2.47 1.83
Cl -2.05 0.27 -1.46
H 1.01 2.06 1.55
H 2.54 2.15 0.69
H 1.16 3.01 0.07
H 1.48 0.70 -1.45
H -0.18 -0.15 1.10
H -1.87 -3.05 0.71

Bond lengths, start to saddle to product (Å; atoms in order): C5–Cl7 1.82, 2.59, 3.38; O6–H14 0.96, 1.04, 2.49; Cl7–H14 2.81, 1.93, 1.28